[1,3] hydrogen shift, calculated (gas phase, no zero-point energy; closed-shell steps only; machine-learned potential)

(barrier, reaction energy; kcal/mol)
CS(=O)CN=C=N | [CH2-][S+](O)CN=C=N | 52.2 ± 0.5 | +30.3 ± 0.5
C=C[C@]1(N)CCC[C@@H](F)N1C | C=[C-]C1(N)CCCC(F)[NH+]1C | 72.4 ± 0.8 | +70.2 ± 0.8
N#CCN=C=N | N#C/C=N\C=N | 85.3 ± 0.4 | +7.2 ± 0.4
N=C=NCC(N)=O | N=C=NCC(=N)O | 49.0 ± 0.5 | +12.2 ± 0.5
CC(=O)OCN=C=N | C=C(O)OCN=C=N | 76.3 ± 0.6 | +27.4 ± 0.6
CS(=O)CC#[O+] | C[S+](O)C=C=O | 29.1 ± 0.4 | -16.3 ± 0.4
CC1(Br)N=CC(=S)C1=C=S | CC1(Br)N=C=C(S)C1=C=S | 70.5 ± 0.7 | +62.1 ± 2.1
CO[C@H]1[C@H](N)[C@@H]1C=O | CO[C@@H]1/C(=C\O)[C@H]1N | 72.1 ± 0.6 | +20.8 ± 0.6
CCOC(O)(S)N1CCC1 | CCOC(O)([S-])[NH+]1CCC1 | 27.1 ± 0.7 | +6.3 ± 0.7
CCCPC(=N)N | CCCP=C(N)N | 43.3 ± 0.5 | +2.5 ± 0.5
C=C(N)C(=S)CO | CC(=N)C(=S)CO | 69.8 ± 0.5 | -1.1 ± 0.5
CC(S)C=C=O | CC([S-])CC#[O+] | 44.7 ± 0.4 | +34.3 ± 2.1
C=C(S)C(=S)O[SiH3] | CC(=S)C(=S)O[SiH3] | 58.9 ± 0.5 | -0.1 ± 0.5
CCC(C)C(=N)CS | CC/C(C)=C(/N)CS | 71.2 ± 0.6 | +2.3 ± 0.6
CN[Si]1(C)CC1=O | CN[Si]1(C)C=C1O | 67.5 ± 0.5 | -3.4 ± 0.5